Lowest calculated barriers found (gas phase, no zero-point energy; relative to separate molecules; products apart, ions in contact; closed-shell steps only; from a machine-learned potential)

BrC=C=C1CN1.C/N=C(\C)NS

| product | barrier (kJ/mol) | reaction energy (kJ/mol) |
|---|---|---|
| C#CC1=NC1.CN/C(C)=[NH+]\S.[Br-] | 10 ± 4 | -77 ± 4 |
| C=N[C@](C)(NS)[C@]1(/C=C\Br)CN1 | 127 ± 4 | -171 ± 4 |
| C=N[C@](C)(NS)[C@@H](Br)/C=C1\CN1 | 131 ± 4 | -139 ± 4 |
| C=NC(C)(NS)/C(CBr)=C1\CN1 | 138 ± 4 | -136 ± 4 |
| C=N[C@](C)(NS)[C@H](Br)/C=C1\CN1 | 140 ± 4 | -123 ± 4 |
| C=C(NS)N(C)C(Br)/C=C1/CN1 | 181 ± 4 | -129 ± 4 |

BC.FC(F)(F)OC1CO1

| product | barrier (kJ/mol) | reaction energy (kJ/mol) |
|---|---|---|
| CBOC(F)(F)F.CC=O | 97 ± 3 | -306 ± 3 |
| CBF.FC(F)OC1CO1 | 190 ± 3 | -189 ± 3 |
| C[BH2-]/[O+]=C/COC(F)(F)F | 294 ± 3 | -120 ± 3 |

CC1CO1.F

| product | barrier (kJ/mol) | reaction energy (kJ/mol) |
|---|---|---|
| CC(F)CO | 171 ± 2 | -110 ± 2 |
| CC(O)CF | 182 ± 2 | -108 ± 2 |
| COC(C)F | 259 ± 1 | -99 ± 2 |
| C=O.CCF | 322 ± 2 | -15 ± 1 |

C1CO1.[SiH4]

| product | barrier (kJ/mol) | reaction energy (kJ/mol) |
|---|---|---|
| C=C.O[SiH3] | 215 ± 3 | -213 ± 1 |
| CCO[SiH3] | 234 ± 1 | -281 ± 1 |
| C=O.C[SiH3] | 258 ± 1 | -116 ± 1 |
| OCC[SiH3] | 282 ± 8 | -182 ± 1 |
| [H][H].[SiH3]C1CO1 | 335 ± 1 | 29 ± 1 |

CBC.c1ccc(C2CO2)cc1

| product | barrier (kJ/mol) | reaction energy (kJ/mol) |
|---|---|---|
| CB(C)OC(C)c1ccccc1 | 138 ± 4 | -332 ± 4 |
| C[BH-](C)/[O+]=C(\C)c1ccccc1 | 269 ± 9 | -168 ± 4 |

CN[C@](O)(SC)[C@@H](C)O

| product | barrier (kJ/mol) | reaction energy (kJ/mol) |
|---|---|---|
| CNC(=O)C(C)O.CS | 137 ± 3 | -20 ± 3 |
| C/N=C(\SC)C(C)O.O | 209 ± 3 | 29 ± 3 |

CCC1CO1.O=COO

| product | barrier (kJ/mol) | reaction energy (kJ/mol) |
|---|---|---|
| CCC(O)COOC=O | 207 ± 2 | -122 ± 2 |
| CCC(OC)OOC=O | 261 ± 2 | -99 ± 2 |

BCC1(C)C(=C)CC1=O

| product | barrier (kJ/mol) | reaction energy (kJ/mol) |
|---|---|---|
| BC(=O)CC(=C)C(=C)C | 51 ± 3 | -17 ± 3 |
| C[C@]12CBC[C@@H]1CC2=O | 95 ± 3 | -21 ± 3 |
| C=C1CBCC1(C)C=O | 132 ± 3 | -115 ± 3 |
| BCC1(C)C(=C)C=C1O | 325 ± 3 | 44 ± 3 |